Calculated reactions, lowest barriers found (gas phase, electronic energies; reactants and products apart; from a machine-learned potential)

reaction, barrier, reaction energy (eV)
C=CC12[CH-][S+]1O2.CC1=CON1>>CC1=NO[C@H]1[C@@H](C)C12[CH-][S+]1O2,0.91 ± 0.03,-1.78 ± 0.03
C=CC12[CH-][S+]1O2.CC1=CON1>>C[C@]12NO[C@H]1CC=C1OS[C@@H]12,0.97 ± 0.03,-1.79 ± 0.03
C=CC12[CH-][S+]1O2.CC1=CON1>>C[C@]12NO[C@H]1CC=C1OS[C@H]12,1.09 ± 0.03,-1.81 ± 0.03
C=CC12[CH-][S+]1O2.CC1=CON1>>CC12C[CH-]C34O[S+]3C4C1ON2,1.11 ± 0.03,-1.79 ± 0.03
C[C@]1(Cl)CS[C@H](Cl)C1>>CC1(Cl)C=CSC1.Cl,1.65 ± 0.03,0.65 ± 0.02
C[C@]1(Cl)CS[C@H](Cl)C1>>CC1=CC(Cl)SC1.Cl,2.23 ± 0.02,0.68 ± 0.02
C[C@]1(Cl)CS[C@H](Cl)C1>>C=C1CSC(Cl)C1.Cl,2.27 ± 0.02,0.88 ± 0.02
C[C@]1(Cl)CS[C@H](Cl)C1>>CC1=CSC(Cl)C1.Cl,2.28 ± 0.02,0.68 ± 0.02
C[C@]1(Cl)CS[C@H](Cl)C1>>C[C@@H]1C[C@@H](Cl)S[C@@H]1Cl,2.88 ± 0.02,0.04 ± 0.02
C[C@]1(Cl)CS[C@H](Cl)C1>>C[C@H]1CS[C@H](Cl)[C@H]1Cl,2.90 ± 0.02,0.01 ± 0.02
CN1CC(N)O1>>C=NC.NC=O,1.62 ± 0.09,-1.67 ± 0.02
CN1CC(N)O1>>CN(O)CC=N,1.81 ± 0.02,-0.24 ± 0.02
CN1CC(N)O1>>CN([O-])CC=[NH2+],1.96 ± 0.09,1.34 ± 0.09
C=C=C1CCC=C1ONC>>C=C=C1CCCC1=O.C=N,1.21 ± 0.03,-1.24 ± 0.03
C=C=C1CCC=C1ONC>>C=C1[C-]2CCC=C2O[NH+]1C,1.44 ± 0.03,1.20 ± 0.03
C=C=C1CCC=C1ONC>>C=CC1=C(ONC)C=CC1,3.03 ± 0.03,-0.68 ± 0.03